Ring closure (ring of 5), calculated (electronic energies, gas phase; closed-shell steps only; from a machine-learned potential)

(reaction energy; kcal/mol)
CS(=O)COC=C1C=CC(=[NH2+])C=C1 | C[S+]1COC(c2ccc(N)cc2)O1 | 5.1 ± 0.9
C=C(N)N(C)C#COC#N | C[N+]1=C(N)CC(OC#N)=[C-]1 | -17.7 ± 0.7
C=C(F)SC(N)=C=O | NC1=C([O-])CC(F)=[S+]1 | 2.5 ± 2.1
CC1(COC=S)CN1 | CC12COC([S-])[NH+]1C2 | 22.2 ± 0.6
C=CCC(=C)OC#CC(C)Cl | C=CCC1=[O+][C-]=C(C(C)Cl)C1 | 12.3 ± 0.8
Cc1ccc(C#[N+][O-])cc1 | CC1=CC2ON=C=C2C=C1 | 72.5 ± 2.1
N#Cc1ccc(C#[N+][O-])cc1 | N#CC1=CC2ON=C=C2C=C1 | 74.4 ± 2.1
C#CC#[N+][O-] | C1=C=NOC=1 | 52.2 ± 2.0
C/C=c1\nncc\c1=C/O | C/C=C1\[N-][N+]2=CC=C1C2O | 79.4 ± 2.1